Calculated relative energies of isomers, kcal/mol (gas phase, no zero-point energy; best shapes found; machine-learned potential)

| isomer | energy |
|---|---|
| C=N[C@]1(C)S[C@]1(Cl)SO | 0 |
| OSC(S)(Cl)C1=NCC1 | 6 ± 1 |
| C=NC(=C)C(S)(Cl)SO | 7 ± 1 |
| C=NC1(C)S(=O)C1(S)Cl | 11 ± 1 |
| C=NC(=C)C(S)(Cl)[SH]=O | 19 ± 1 |

| isomer | energy |
|---|---|
| N#C[N+]1=NSC(=O)/C1=C\[O-] | 0 |
| N#CN1NSC(=O)C1=C=O | 5 ± 1 |
| N#C[N-]C(=C=O)C(=O)[S+]=N | 23 ± 2 |